Loss of propene, calculated (gas phase, no zero-point energy; products apart; closed-shell steps only; ±0.6 kcal/mol)

barrier, reaction energy in kcal/mol
- CC(=C=O)OC(C)C → C=CC.CC(=O)C=O: 45, -1
- C/C(=N\N)C(=O)C(C)C → C/C(C=O)=N\N.C=CC: 87, +29
- C=CC/C(O)=C/C(N)=O → C=CC.NC(=O)C=C=O: 49, +27
- C=C(O)CC(C)C → C=C(C)O.C=CC: 61, +24
- C=CCC(C)(C)C(C)O → C=CC.CC(C)=C(C)O: 61, +19
- C=C(C)C(C)(N)CCF → C=CC.CC(=N)CCF: 99, +16
- C=C(Br)C(=S)C(C)C → C=CC.CC(Br)=C=S: 66, +30
- C=CCB(CC)CC → C/C=B/CC.C=CC: 63, +46
- CCCN(O)C1=C(C)N1 → C=CC.CC1N/C1=N/O: 43, -16
- C=CCC(=C)O → C#CO.C=CC: 81, +49